Calculated barriers (gas phase, no zero-point energy; relative to separate molecules; machine-learned potential, ±4 kJ/mol)

From NC(C=O)CO.NC/C(S)=C/F

| product | barrier (kJ/mol) |
|---|---|
| NCC(=S)[C@@H](F)OC[C@H](N)CO | 150 |